Calculated reactions, lowest barriers found (gas phase, electronic energies; relative to the pair in contact; products in contact; ±0.8 kcal/mol)

Start: C[Si](C)(C)CC=O.[CH2-]C#N

| product | barrier (kcal/mol) | reaction energy (kcal/mol) |
|---|---|---|
| CC#N.C[Si](C)(C)/C=C\[O-] | 7.2 | -16.4 |
| CC#N.[CH2-][Si](C)(C)CC=O | 20.6 | +14.6 |
| CC#N.C[Si](C)(C)C[C-]=O | 24.0 | +20.2 |

Start: Nc1ccc(CC=O)cc1.[CH2-]C#N

| product | barrier (kcal/mol) | reaction energy (kcal/mol) |
|---|---|---|
| N#CCC([O-])Cc1ccc(N)cc1 | 6.2 | -17.7 |
| CC#N.Nc1ccc(C[C-]=O)cc1 | 21.7 | +13.3 |
| CC#N.Nc1c[c-]c(CC=O)cc1 | 24.0 | +22.1 |